Calculated reaction energies (gas phase, electronic energies; products apart; ±3 kJ/mol)

# CC1(N=C=C(F)Br)C=CC1
→ CC1=C[C@@H]([C@@](F)(Br)C#N)C1: reaction energy -170 kJ/mol  ([3,3] sigmatropic shift)
→ C=C/C=C(\C)N=C=C(F)Br: reaction energy -57 kJ/mol  (ring opening)
→ C=C1C=CC1.N#CC(F)Br: reaction energy -26 kJ/mol
→ CC1=CC=C1.N#CC(F)Br: reaction energy 111 kJ/mol